Computed reactions, easiest found (gas phase, electronic energies; products apart; closed-shell steps only)

From C[C@H]1CC(O)(O)[C@H]1C#N
→ C[C@H]1CC(=O)[C@H]1C#N.O: activation energy 49.8 ± 0.6 kcal/mol   ΔE = +11.6 ± 0.6 kcal/mol
→ CC(C=C=N)CC(=O)O: activation energy 53.0 ± 0.7 kcal/mol   ΔE = +0.6 ± 0.6 kcal/mol
→ C=CCC(O)(O)C=C=N: activation energy 57.3 ± 0.6 kcal/mol   ΔE = +27.4 ± 0.6 kcal/mol
→ CC1CC(O)=C1C#N.O: activation energy 70.2 ± 0.6 kcal/mol   ΔE = +18.1 ± 0.6 kcal/mol


From C=C(C)COC(C)(C)O
→ C=C(C)CO.CC(C)=O: activation energy 45.1 ± 0.4 kcal/mol   ΔE = +10.3 ± 0.4 kcal/mol
→ CC1(C)COC(C)(C)O1: activation energy 54.4 ± 0.4 kcal/mol   ΔE = -14.0 ± 0.4 kcal/mol
→ C=C(C)COC(=C)C.O: activation energy 65.2 ± 0.4 kcal/mol   ΔE = +17.5 ± 0.4 kcal/mol
→ C=C(C)CO.C=C(C)O: activation energy 67.6 ± 0.4 kcal/mol   ΔE = +21.3 ± 0.4 kcal/mol
→ CC1COC(C)(C)OC1: activation energy 72.2 ± 0.4 kcal/mol   ΔE = -8.4 ± 0.4 kcal/mol
→ C.C=C(C)COC(C)=O: activation energy 79.9 ± 0.4 kcal/mol   ΔE = -4.3 ± 0.4 kcal/mol
→ C[C@H]1CC[C@@](C)(O)OC1: activation energy 107.0 ± 0.4 kcal/mol   ΔE = -21.1 ± 0.4 kcal/mol


From CC(=O)CN1CC1S(C)(=O)=O
→ CC(=O)/C=N/CC=S(C)(=O)O: activation energy 61.9 ± 0.8 kcal/mol   ΔE = +27.1 ± 0.8 kcal/mol
→ C=S(=O)(O)C1CN1CC(C)=O: activation energy 65.0 ± 0.8 kcal/mol   ΔE = +44.3 ± 0.8 kcal/mol
→ CC(=O)CN1CC1=S(C)(=O)O: activation energy 66.6 ± 0.8 kcal/mol   ΔE = +56.4 ± 0.8 kcal/mol
→ C=NCC=S(C)(=O)OC(C)=O: activation energy 72.2 ± 0.8 kcal/mol   ΔE = +25.8 ± 0.8 kcal/mol
→ CC1(O)CN2CC2=S(C)(=O)O1: activation energy 73.2 ± 0.8 kcal/mol   ΔE = +59.8 ± 0.8 kcal/mol


From CC1C(O)=C1CC/C=C\O
→ C=C[C@H](O)[C@]1(O)C(=C)[C@H]1C: activation energy 40.9 ± 0.4 kcal/mol   ΔE = -9.3 ± 0.4 kcal/mol
→ CC1=C(O)[C@]12CC[C@@H]2CO: activation energy 54.4 ± 0.4 kcal/mol   ΔE = +5.6 ± 0.4 kcal/mol
→ CCC(=C=O)CC/C=C\O: activation energy 59.4 ± 0.4 kcal/mol   ΔE = -35.6 ± 0.4 kcal/mol
→ C=CC=O.CC1=C(O)C1C: activation energy 64.3 ± 0.4 kcal/mol   ΔE = +15.0 ± 0.4 kcal/mol
→ CC1C(O)=C1CCCC=O: activation energy 66.7 ± 0.4 kcal/mol   ΔE = -6.6 ± 0.4 kcal/mol
→ C[C@H]1C(=O)[C@H]1CC/C=C\O: activation energy 68.5 ± 0.4 kcal/mol   ΔE = -21.3 ± 0.4 kcal/mol
→ C.O=C1C=C1CC/C=C\O: activation energy 79.5 ± 0.4 kcal/mol   ΔE = +2.0 ± 0.4 kcal/mol


From NN1CNCC(=S)S1
→ N=NCNCC(=S)S: activation energy 33.6 ± 0.6 kcal/mol   ΔE = +4.3 ± 0.6 kcal/mol
→ NN1CNC=C(S)S1: activation energy 59.4 ± 0.6 kcal/mol   ΔE = -0.2 ± 0.6 kcal/mol
→ NN1CN2CC2(S)S1: activation energy 64.0 ± 0.6 kcal/mol   ΔE = +31.1 ± 0.6 kcal/mol
→ N/N=C\NCC(=S)S: activation energy 65.1 ± 0.6 kcal/mol   ΔE = -2.9 ± 0.6 kcal/mol


From C1OC1N1CC1
→ O=CCN1CC1: activation energy 50.3 ± 0.4 kcal/mol   ΔE = -16.6 ± 0.4 kcal/mol
→ CC(=O)N1CC1: activation energy 64.3 ± 2.1 kcal/mol   ΔE = -35.7 ± 0.4 kcal/mol


From CC(C)S/C=C/N
→ C=CC.NCC=S: activation energy 52.8 ± 0.5 kcal/mol   ΔE = +29.6 ± 0.5 kcal/mol
→ CC(C)SCC=N: activation energy 63.4 ± 0.5 kcal/mol   ΔE = -0.9 ± 0.5 kcal/mol


From C#CC(N)(O)/C(F)=C/C
→ C#CC(=O)/C(F)=C/C.N: activation energy 40.6 ± 0.7 kcal/mol   ΔE = +6.1 ± 0.6 kcal/mol
→ C#C.C/C=C(\F)C(N)=O: activation energy 52.5 ± 0.6 kcal/mol   ΔE = -5.5 ± 0.6 kcal/mol
→ C#CC(=N)/C(F)=C/C.O: activation energy 52.8 ± 0.6 kcal/mol   ΔE = +7.3 ± 0.6 kcal/mol
→ C=C[C@]1(F)C(=C)[C@]1(N)O: activation energy 53.1 ± 0.6 kcal/mol   ΔE = +8.3 ± 0.6 kcal/mol
→ C#CC(N)=O.C/C=C\F: activation energy 72.2 ± 0.7 kcal/mol   ΔE = -0.4 ± 0.6 kcal/mol
→ C=C1NC1(O)/C(F)=C/C: activation energy 87.7 ± 0.6 kcal/mol   ΔE = +3.8 ± 0.6 kcal/mol